Computed activation energies (gas phase, electronic energies; closed-shell steps only)

reaction, barrier (kJ/mol)
COC[SH+]Cc1ccc(N)cc1>>C=O.C[SH+]Cc1ccc(N)cc1,283 ± 4
COC[SH+]Cc1ccc(N)cc1>>COC[SH+]CC1=CCC(=N)C=C1,357 ± 4
CC[C@@]1(C(=O)CC=O)C[C@H]1C>>CC[C@@]1(/C(O)=C/C=O)C[C@H]1C,232 ± 2
CC[C@@]1(C(=O)CC=O)C[C@H]1C>>CCC1=C(CC=O)OC(C)C1,253 ± 9
CC[C@@]1(C(=O)CC=O)C[C@H]1C>>C=C(C)/C(CC)=C(\O)CC=O,266 ± 9
CC[C@@]1(C(=O)CC=O)C[C@H]1C>>C=C(C)C(CC)C(=O)CC=O,277 ± 9
CC[C@@]1(C(=O)CC=O)C[C@H]1C>>C=C.CC1C/C1=C(/O)CC=O,305 ± 2
CC[C@@]1(C(=O)CC=O)C[C@H]1C>>CC[C@@]12C[C@]1(C)[C@@H](O)CC2=O,325 ± 2
OC[C@@]1(O)CS[C@H](O)O1>>O=COC(O)(CO)CS,181 ± 3
OC[C@@]1(O)CS[C@H](O)O1>>O=CSCC(O)(O)CO,211 ± 3
OC[C@@]1(O)CS[C@H](O)O1>>O=C(CO)CSC(O)O,215 ± 3
CC=C1NC(C)(C#N)N1>>C/C=C([NH-])/[NH+]=C(\C)C#N,169 ± 9
CC=C1NC(C)(C#N)N1>>C/C=C([NH-])\[NH+]=C(/C)C#N,181 ± 9
CC=C1NC(C)(C#N)N1>>C/C=C([NH-])\[NH+]=C(\C)C#N,206 ± 9
CC=C1NC(C)(C#N)N1>>CC(=N)C#N.CC=C=N,294 ± 3
CC(S)(OCC#CO)C(=O)Cl>>C[C@@]1(C(=O)Cl)OC[C@H]([C]O)S1,145 ± 3
CC(S)(OCC#CO)C(=O)Cl>>CC(=S)C(=O)Cl.OC#CCO,163 ± 3
CC(S)(OCC#CO)C(=O)Cl>>C[C@@]1(OCC#CO)S[C@@]1(O)Cl,182 ± 3
CC(S)(OCC#CO)C(=O)Cl>>CC1(C(=O)Cl)OCC=C(O)S1,197 ± 9
CC(S)(OCC#CO)C(=O)Cl>>CC1(C(=O)Cl)OC[C-]2C(O)[S+]21,198 ± 9
CC(S)(OCC#CO)C(=O)Cl>>CC(S)(OCC=C=O)C(=O)Cl,252 ± 3
CNC1=C(CCl)C(Cl)CCC1>>C=C1/C(=[NH+]/C)CCCC1Cl.[Cl-],71 ± 3
O=C=C=C(S)Cl>>O=C=CC(=S)Cl,113 ± 2
O=C=C=C(S)Cl>>Cl.O=C=C=C=S,134 ± 2
O=C=C=C(S)Cl>>O=C(Cl)C#CS,173 ± 2
O=C=C=C(S)Cl>>O=C(S)C#CCl,226 ± 2
CON1C(=O)[C@@H](N)[C@H](C)[C@H]1C>>C=O.C[C@H]1[C@H](N)C(O)=N[C@@H]1C,212 ± 3
CON1C(=O)[C@@H](N)[C@H](C)[C@H]1C>>CON1C(O)=C(N)[C@H](C)[C@H]1C,348 ± 3
CON1C(=O)[C@@H](N)[C@H](C)[C@H]1C>>CCC(C)N(OC)C(=O)C=N,447 ± 3